Computed reactions, easiest found (gas phase, no zero-point energy; relative to separate molecules; products apart, ions in contact; closed-shell steps only)

reactant: CCC(C)CCCC(N)N
product: CCC(C)CCCC=N.N
barrier: 57.4 ± 0.7 kcal/mol
reaction energy: 13.0 ± 0.7 kcal/mol

reactant: CCC(C)CCCC(N)N
product: CCC(C)CC/C=C/N.N
barrier: 75.2 ± 0.7 kcal/mol
reaction energy: 15.0 ± 0.7 kcal/mol

reactant: CCC(C)CCCC(N)N
product: CCC(C)CC/C=C\N.N
barrier: 75.4 ± 0.7 kcal/mol
reaction energy: 14.7 ± 0.7 kcal/mol

reactant: FN1CCC1.NC(S)=C=C=S
product: F.N=C(S)C(=C=S)N1CCC1
barrier: 11.2 ± 0.8 kcal/mol
reaction energy: -51.1 ± 0.8 kcal/mol

reactant: SC(SCl)C1=CNC1
product: C=C(C=N)C(S)SCl
barrier: 30.6 ± 0.6 kcal/mol
reaction energy: -18.8 ± 0.6 kcal/mol

reactant: SC(SCl)C1=CNC1
product: S=CC1=CNC1.SCl
barrier: 36.8 ± 0.6 kcal/mol
reaction energy: 17.2 ± 0.6 kcal/mol

reactant: SC(SCl)C1=CNC1
product: S[C@@H]1S[C@]12C=[NH+]C2.[Cl-]
barrier: 44.5 ± 0.6 kcal/mol
reaction energy: 27.4 ± 0.6 kcal/mol

reactant: SC(SCl)C1=CNC1
product: [S-]C([SH+]Cl)C1=CNC1
barrier: 68.2 ± 2.1 kcal/mol
reaction energy: 54.7 ± 2.1 kcal/mol

reactant: CC1[SH+][BH2-]CN1N
product: C.N[N+]1=CS[BH2-]C1
barrier: 70.2 ± 0.5 kcal/mol
reaction energy: 4.8 ± 0.5 kcal/mol

reactant: COC1CC1=O.NCC(F)[SiH3]
product: CO[C@@H]1C[C@H]1O[SiH2][C@@H](F)CN
barrier: 26.1 ± 0.8 kcal/mol
reaction energy: -58.5 ± 0.8 kcal/mol

reactant: CSC#N
product: CC1=NS1
barrier: 68.1 ± 2.0 kcal/mol
reaction energy: 28.9 ± 0.3 kcal/mol

reactant: CSC#N
product: N=C1CS1
barrier: 101.6 ± 0.3 kcal/mol
reaction energy: 17.8 ± 0.3 kcal/mol

reactant: CSC#N
product: C=S.[C-]#[NH+]
barrier: 107.4 ± 0.6 kcal/mol
reaction energy: 44.1 ± 0.3 kcal/mol

reactant: N=CC(Br)(CCF)C(=O)F
product: C=CC(Br)(C=N)C(=O)F.F
barrier: 65.8 ± 0.7 kcal/mol
reaction energy: 14.1 ± 0.7 kcal/mol

reactant: N=CC(Br)(CCF)C(=O)F
product: O[C@@]1(F)N=C[C@@]1(Br)CCF
barrier: 71.7 ± 0.7 kcal/mol
reaction energy: 18.6 ± 0.7 kcal/mol

reactant: N=CC(Br)(CCF)C(=O)F
product: F.O=C1N=CC1(Br)CCF
barrier: 71.8 ± 0.7 kcal/mol
reaction energy: 24.8 ± 0.7 kcal/mol

reactant: N=CC(Br)(CCF)C(=O)F
product: C#N.O=C(F)C(Br)CCF
barrier: 90.1 ± 0.7 kcal/mol
reaction energy: 5.5 ± 0.7 kcal/mol

reactant: CCC(S)SC.OC1=CCSS1
product: CCC(S)SC.O=C1CCSS1
barrier: 23.2 ± 0.8 kcal/mol
reaction energy: -20.3 ± 0.8 kcal/mol